Easiest reactions found, calculated (gas phase, electronic energies; relative to separate molecules; ±0.8 kcal/mol)

reaction, barrier, reaction energy (kcal/mol)
BO.OCC/C=C/CCl -> OBC(CCO)CCCl | 16.3 | -32.0
BO.OCC/C=C/CCl -> BOC(CCO)CCCl | 54.0 | -15.2
OB(O)/C=C/CCl.c1cc[nH]c1 -> OB(O)[C@H]1[C@H](CCl)[C@@H]2C=C[C@H]1N2 | 24.4 | -5.8
OB(O)/C=C/CCl.c1cc[nH]c1 -> OB(O)[C@H](/C=C\Cl)[C@H]1CC=CN1 | 45.9 | -1.4
OB(O)/C=C/CCl.c1cc[nH]c1 -> OB(O)C[C@H](CCl)[C@@H]1C=CN=C1 | 49.7 | -3.6
OB(O)/C=C/CCl.c1cc[nH]c1 -> OB(O)/C(=C/CCl)C1C=CCN1 | 66.6 | 4.6
C1OSC12OO2.SC1=CCNC1 -> O=C1COS[C@]2(S)CNC[C@@H]2O1 | -0.8 | -113.3